Easiest reactions found, calculated (gas phase, electronic energies; products apart; closed-shell steps only)

Reactant: CC/C(=C/C(O)F)CO
Product: CC/C(=C/C=O)CO.F
Reaction energy: 6.2 ± 0.6 kcal/mol
Barrier: 34.9 ± 0.6 kcal/mol

Reactant: CC/C(=C/C(O)F)CO
Product: C/C=C(\C=C\O)CO.F
Reaction energy: 13.8 ± 0.6 kcal/mol
Barrier: 66.6 ± 0.6 kcal/mol

Reactant: CC/C(=C/C(O)F)CO
Product: C=C(CC)CO.O=CF
Reaction energy: 7.9 ± 0.6 kcal/mol
Barrier: 68.1 ± 0.6 kcal/mol

Reactant: CC/C(=C/C(O)F)CO
Product: CC[C@]1(C[C@@H](O)F)CO1
Reaction energy: 7.0 ± 0.6 kcal/mol
Barrier: 68.8 ± 0.6 kcal/mol

Reactant: CC/C(=C/C(O)F)CO
Product: CC[C@H](CO)[C@@H]1O[C@@H]1F
Reaction energy: 15.0 ± 0.6 kcal/mol
Barrier: 72.0 ± 0.6 kcal/mol

Reactant: CC/C(=C/C(O)F)CO
Product: CC[C@H](CO)[C@@H]1O[C@H]1F
Reaction energy: 14.4 ± 0.6 kcal/mol
Barrier: 75.0 ± 0.6 kcal/mol

Reactant: CC/C(=C/C(O)F)CO
Product: CCC(=C=CF)CO.O
Reaction energy: 34.5 ± 0.6 kcal/mol
Barrier: 83.4 ± 0.6 kcal/mol

Reactant: CC/C(=C/C(O)F)CO
Product: C=O.CC/C=C/C(O)F
Reaction energy: 19.5 ± 0.6 kcal/mol
Barrier: 90.6 ± 0.6 kcal/mol


Reactant: C/N=C(/O)[C]SN
Product: C=N/C(O)=C/SN
Reaction energy: -28.3 ± 0.5 kcal/mol
Barrier: 24.8 ± 0.5 kcal/mol


Reactant: C#CC(Cl)=C=C=C
Product: ClC1=C=CCC#C1
Reaction energy: 44.0 ± 0.5 kcal/mol
Barrier: 53.9 ± 0.6 kcal/mol


Reactant: C/N=C(N=S)/C(F)=C(/C)CO
Product: C=NC(=N\S)/C(F)=C(/C)CO
Reaction energy: -18.9 ± 2.1 kcal/mol
Barrier: 11.8 ± 2.1 kcal/mol

Reactant: C/N=C(N=S)/C(F)=C(/C)CO
Product: C=NC(=[NH+]/[S-])/C(F)=C(/C)CO
Reaction energy: -14.5 ± 2.1 kcal/mol
Barrier: 28.0 ± 2.1 kcal/mol

Reactant: C/N=C(N=S)/C(F)=C(/C)CO
Product: C/N=C1\NSOCC(C)=C1F
Reaction energy: -21.9 ± 2.1 kcal/mol
Barrier: 34.2 ± 2.1 kcal/mol

Reactant: C/N=C(N=S)/C(F)=C(/C)CO
Product: C=C(CO)C1(F)/C(=N/C)N1S
Reaction energy: 12.4 ± 2.1 kcal/mol
Barrier: 45.2 ± 2.1 kcal/mol

Reactant: C/N=C(N=S)/C(F)=C(/C)CO
Product: CNC1=NSOCC(C)=C1F
Reaction energy: -28.4 ± 2.1 kcal/mol
Barrier: 49.4 ± 2.1 kcal/mol

Reactant: C/N=C(N=S)/C(F)=C(/C)CO
Product: C=C(CO)/C(F)=C(/N=S)NC
Reaction energy: -0.5 ± 2.1 kcal/mol
Barrier: 65.6 ± 2.1 kcal/mol


Reactant: C=C=NC1(F)CC=C1O
Product: N#CCC1CC(F)=C1O
Reaction energy: -26.9 ± 0.6 kcal/mol
Barrier: 29.8 ± 0.6 kcal/mol

Reactant: C=C=NC1(F)CC=C1O
Product: CC1=NC2(F)CC=C2O1
Reaction energy: -9.1 ± 0.6 kcal/mol
Barrier: 36.9 ± 0.6 kcal/mol

Reactant: C=C=NC1(F)CC=C1O
Product: C=C/N=C(\F)CC=C=O
Reaction energy: -25.0 ± 0.6 kcal/mol
Barrier: 47.8 ± 0.6 kcal/mol

Reactant: C=C=NC1(F)CC=C1O
Product: C=C1N=C(F)CC=C1O
Reaction energy: -47.1 ± 0.6 kcal/mol
Barrier: 53.0 ± 0.8 kcal/mol

Reactant: C=C=NC1(F)CC=C1O
Product: C=C=NC(F)CC=C=O
Reaction energy: -13.2 ± 0.6 kcal/mol
Barrier: 78.3 ± 0.6 kcal/mol


Reactant: CC#CC#C[C@H]1N[C@H]1OC
Product: CC#CC#CC1C=N1.CO
Reaction energy: 26.1 ± 0.7 kcal/mol
Barrier: 64.4 ± 0.7 kcal/mol


Reactant: CC(=C\S)/C(=C/S)C(O)=S
Product: CC(=C\S)/C(=C/S)C(=O)S
Reaction energy: -2.4 ± 0.7 kcal/mol
Barrier: 29.0 ± 0.7 kcal/mol

Reactant: CC(=C\S)/C(=C/S)C(O)=S
Product: C[C@H]1[C@@H](S)[C@]1(C=S)C(=O)S
Reaction energy: 10.2 ± 0.7 kcal/mol
Barrier: 46.5 ± 0.7 kcal/mol

Reactant: CC(=C\S)/C(=C/S)C(O)=S
Product: CC(C=S)/C(=C/S)C(O)=S
Reaction energy: 2.8 ± 0.7 kcal/mol
Barrier: 50.6 ± 0.7 kcal/mol

Reactant: CC(=C\S)/C(=C/S)C(O)=S
Product: C/C(CS)=C(/C=S)C(O)=S
Reaction energy: 3.1 ± 0.7 kcal/mol
Barrier: 59.0 ± 0.7 kcal/mol

Reactant: CC(=C\S)/C(=C/S)C(O)=S
Product: C/C(=C\S)C(C=S)C(O)=S
Reaction energy: 6.6 ± 0.7 kcal/mol
Barrier: 59.4 ± 0.7 kcal/mol


Reactant: CCC(F)C(C)=N
Product: C/C(N)=C\F.C=C
Reaction energy: 35.1 ± 0.5 kcal/mol
Barrier: 60.5 ± 0.5 kcal/mol

Reactant: CCC(F)C(C)=N
Product: C/C=C/C(C)=N.F
Reaction energy: 10.6 ± 0.5 kcal/mol
Barrier: 61.5 ± 0.5 kcal/mol

Reactant: CCC(F)C(C)=N
Product: CC/C(F)=C(/C)N
Reaction energy: 5.3 ± 0.5 kcal/mol
Barrier: 68.8 ± 0.5 kcal/mol

Reactant: CCC(F)C(C)=N
Product: C[C@]1(N)CC[C@@H]1F
Reaction energy: 8.9 ± 0.5 kcal/mol
Barrier: 96.2 ± 0.5 kcal/mol

Reactant: CCC(F)C(C)=N
Product: C.CCC(F)C#N
Reaction energy: 9.3 ± 0.5 kcal/mol
Barrier: 102.5 ± 0.5 kcal/mol

Reactant: CCC(F)C(C)=N
Product: CC#N.CCCF
Reaction energy: 7.2 ± 0.5 kcal/mol
Barrier: 103.5 ± 0.5 kcal/mol